Calculated reaction path (gas phase, electronic energies; ±0.5 kcal/mol)

C=[N+]([O-])[O-].CO → CC[N+](=O)[O-].[OH-] (substitution at carbon)

12
reactant, positions in Å
C 0.6 0.7 2.1
O 0.4 -0.7 1.9
H 1.2 0.8 3.0
H 1.1 1.1 1.2
H -0.4 1.2 2.2
H 0.1 -0.8 1.0
C -0.7 -0.4 -2.7
N -0.3 -0.3 -1.5
O -0.7 -1.1 -0.5
O 0.6 0.6 -1.2
H -0.4 0.2 -3.5
H -1.5 -1.2 -2.9

12
transition state, 48.3 kcal/mol above the reactant
C 0.1 0.4 0.7
O 0.9 0.6 2.5
H -0.4 1.3 1.0
H 1.1 0.4 0.3
H -0.3 -0.6 1.0
H 1.5 -0.2 2.5
C -0.7 0.3 -1.1
N -0.2 -0.9 -1.6
O -0.7 -1.9 -1.4
O 0.9 -0.8 -2.2
H -0.4 1.2 -1.6
H -1.8 0.2 -0.9

12
product, +9.9 kcal/mol relative to the reactant
C 0.7 -0.6 0.5
O -0.4 1.8 1.6
H 0.7 0.1 1.4
H 1.7 -0.6 0.1
H 0.4 -1.6 0.8
H -0.6 2.6 2.2
C -0.3 0.1 -0.5
N -0.3 -0.8 -1.7
O -1.1 -1.7 -1.8
O 0.5 -0.5 -2.6
H 0.1 1.1 -0.8
H -1.3 0.1 -0.1

Changing bonds at start, saddle and product (Å; atoms numbered as listed): C1–O2 1.40, 1.97, 2.84; C1–C7 5.09, 1.99, 1.51